Loss of water, calculated barrier and reaction energy (gas phase, electronic energies; products apart, ions in contact; closed-shell steps only)

(barrier, reaction energy; kcal/mol)
- COC[N+]#C/C=C/CCO → C=C/C=C/C#[N+]COC.O: 49.5 ± 0.7, 4.3 ± 0.7
- C=C(/C=C\C)C(N)O → C=C(C=N)/C=C\C.O: 52.6 ± 0.6, 8.7 ± 0.6
- OCCC(O)=C(Cl)Cl → C=CC(O)=C(Cl)Cl.O: 69.3 ± 0.6, 9.8 ± 0.6
- CC(C)C(CN)[SiH2]NO → CC(C)C(CN)[SiH]=N.O: 70.9 ± 0.7, -11.8 ± 0.6
- NC(N)(O)C1=CCC1(O)S → NC(N)(O)C1=CC=C1S.O: 78.1 ± 0.7, 47.9 ± 0.7
- C[C@H](O)[C@H](CO)OCO → C=C(OCO)C(C)O.O: 78.1 ± 0.4, 11.0 ± 0.4